Loss of methanol, calculated barrier and reaction energy (electronic energies, gas phase; products apart; closed-shell steps only; from a machine-learned potential)

(barrier, reaction energy; kcal/mol)
CC/C(=C/N)COC → C=C(C=N)CC.CO: 40.2 ± 0.6, 10.8 ± 0.6
CC[C@](C)(P)[C@](C)(O)OC → C=C(O)C(C)(P)CC.CO: 64.7 ± 0.7, 19.3 ± 0.7
COC1=CCC(OC)O1 → CO.COc1ccco1: 68.4 ± 0.4, 10.3 ± 0.4
CO[C@]1(S)C=C(C)[C@@H](F)CC1 → CC1=CC(=S)CCC1F.CO: 38.5 ± 0.8, 8.5 ± 0.8
CCC(C)(C)SCC(C)OC → C=CCSC(C)(C)CC.CO: 70.2 ± 0.8, 18.7 ± 0.8
COC(N)CCCl → CO.N=CCCCl: 60.9 ± 0.5, 18.2 ± 0.5